Substituent effects on [R]c1cccc([O-])c1 ([1,3] hydrogen shift), computed (gas phase, no zero-point energy; closed-shell steps only; lowest routes found)

R = methoxy: COc1cccc([O-])c1 → COc1cc[c-]c(O)c1

barrier, kJ/mol
O=C(O)c1cccc([O-])c1 → O=C(O)c1cc[c-]c(O)c1: 232 ± 2
COC(=O)c1cccc([O-])c1 → COC(=O)c1cc[c-]c(O)c1: 233 ± 2
O=Cc1cccc([O-])c1 → O=Cc1cc[c-]c(O)c1: 233 ± 2
[O-]c1cccc([SiH3])c1 → Oc1[c-]ccc([SiH3])c1: 234 ± 2
N#Cc1cccc([O-])c1 → N#Cc1cc[c-]c(O)c1: 234 ± 3
C#Cc1cccc([O-])c1 → C#Cc1cc[c-]c(O)c1: 235 ± 2
CC#Cc1cccc([O-])c1 → CC#Cc1cc[c-]c(O)c1: 235 ± 2
CC(=O)c1cccc([O-])c1 → CC(=O)c1cc[c-]c(O)c1: 235 ± 2
CP(C)c1cccc([O-])c1 → CP(C)c1cc[c-]c(O)c1: 235 ± 3
[O-]c1cccc(-c2ccco2)c1 → Oc1[c-]ccc(-c2ccco2)c1: 235 ± 2
[O-]c1cccc(B(O)O)c1 → OB(O)c1cc[c-]c(O)c1: 235 ± 3
NC(=O)c1cccc([O-])c1 → NC(=O)c1cc[c-]c(O)c1: 236 ± 3
[O-]c1cccc(C(F)(F)F)c1 → Oc1[c-]ccc(C(F)(F)F)c1: 236 ± 3
[O-]c1cccc(-c2ccncc2)c1 → Oc1[c-]ccc(-c2ccncc2)c1: 236 ± 4
[O-]c1cccc(-c2cccs2)c1 → Oc1[c-]ccc(-c2cccs2)c1: 236 ± 4
N#Cc1ccc(-c2cccc([O-])c2)cc1 → N#Cc1ccc(-c2cc[c-]c(O)c2)cc1: 236 ± 4
[O-]c1cccc(CCl)c1 → Oc1[c-]ccc(CCl)c1: 236 ± 3
C=C(C)c1cccc([O-])c1 → C=C(C)c1cc[c-]c(O)c1: 236 ± 2
[O-]c1cccc(-c2ccccc2)c1 → Oc1[c-]ccc(-c2ccccc2)c1: 236 ± 2
[O-]c1cccc(-c2ccc(C(F)(F)F)cc2)c1 → Oc1[c-]ccc(-c2ccc(C(F)(F)F)cc2)c1: 236 ± 5
Cc1ccc(-c2cccc([O-])c2)cc1 → Cc1ccc(-c2cc[c-]c(O)c2)cc1: 236 ± 2
[O-]c1ccccc1 → Oc1[c-]cccc1: 236 ± 1
[O-]c1cccc(-c2ccc(Cl)cc2)c1 → Oc1[c-]ccc(-c2ccc(Cl)cc2)c1: 236 ± 4
Nc1ccc(-c2cccc([O-])c2)cc1 → Nc1ccc(-c2cc[c-]c(O)c2)cc1: 237 ± 4
[O-]c1cccc(-c2ccc(F)cc2)c1 → Oc1[c-]ccc(-c2ccc(F)cc2)c1: 237 ± 4
[O-]c1cccc(CO)c1 → OCc1cc[c-]c(O)c1: 237 ± 2
CSc1cccc([O-])c1 → CSc1cc[c-]c(O)c1: 237 ± 3
CC(C)(C)c1cccc([O-])c1 → CC(C)(C)c1cc[c-]c(O)c1: 237 ± 2
COCc1cccc([O-])c1 → COCc1cc[c-]c(O)c1: 237 ± 2
[O-]c1cccc(S)c1 → Oc1[c-]ccc(S)c1: 237 ± 2
Cc1cccc([O-])c1 → Cc1cc[c-]c(O)c1: 237 ± 1
NCc1cccc([O-])c1 → NCc1cc[c-]c(O)c1: 237 ± 3
CC(C)c1cccc([O-])c1 → CC(C)c1cc[c-]c(O)c1: 237 ± 2
CCc1cccc([O-])c1 → CCc1cc[c-]c(O)c1: 237 ± 2
[O-]c1cccc(C(F)F)c1 → Oc1[c-]ccc(C(F)F)c1: 239 ± 3
C=CCc1cccc([O-])c1 → C=CCc1cc[c-]c(O)c1: 239 ± 2
O=C(O)Cc1cccc([O-])c1 → O=C(O)Cc1cc[c-]c(O)c1: 239 ± 2
CC(=O)Cc1cccc([O-])c1 → CC(=O)Cc1cc[c-]c(O)c1: 239 ± 2
N#CCc1cccc([O-])c1 → N#CCc1cc[c-]c(O)c1: 239 ± 3
[O-]c1cccc(C2CC2)c1 → Oc1[c-]ccc(C2CC2)c1: 239 ± 2
C#CCc1cccc([O-])c1 → C#CCc1cc[c-]c(O)c1: 239 ± 2
[O-]c1cccc(CCO)c1 → OCCc1cc[c-]c(O)c1: 240 ± 2
[O-]c1cccc(Cl)c1 → Oc1[c-]ccc(Cl)c1: 240 ± 2
[O-]c1cccc(Br)c1 → Oc1[c-]ccc(Br)c1: 240 ± 2
[O-]c1cccc(Oc2ccccc2)c1 → Oc1[c-]ccc(Oc2ccccc2)c1: 240 ± 2
CC(=O)Oc1cccc([O-])c1 → CC(=O)Oc1cc[c-]c(O)c1: 240 ± 2
CC(=O)Nc1cccc([O-])c1 → CC(=O)Nc1cc[c-]c(O)c1: 241 ± 3
Nc1cccc([O-])c1 → Nc1cc[c-]c(O)c1: 241 ± 2
[O-]c1cccc(OC(F)(F)F)c1 → Oc1[c-]ccc(OC(F)(F)F)c1: 241 ± 4
[O-]c1cccc(F)c1 → Oc1[c-]ccc(F)c1: 241 ± 2
CN(C)c1cccc([O-])c1 → CN(C)c1cc[c-]c(O)c1: 243 ± 3
[O-]c1cccc(O)c1 → Oc1[c-]ccc(O)c1: 243 ± 1
[O-]c1cccc(CF)c1 → Oc1[c-]ccc(CF)c1: 244 ± 3
COc1cccc([O-])c1 → COc1cc[c-]c(O)c1: 244 ± 2
[O-]c1cccc(C2CO2)c1 → Oc1[c-]ccc(C2CO2)c1: 247 ± 2